[R]C=C=C with methanethiol (addition): calculated barriers for 5 substituents R (gas phase, no zero-point energy; relative to separate molecules; lowest routes found; ±0.5 kcal/mol)

R = trifluoromethoxy: C=C=COC(F)(F)F.CS → CS/C(C)=C/OC(F)(F)F

barrier, kcal/mol
C=C=CC1CO1.CS → CS/C(C)=C/C1CO1: 47
C=C=CC=O.CS → CS/C(C)=C/C=O: 48
C=C=CCl.CS → CS/C(C)=C/Cl: 46
C=C=CCC.CS → CC/C=C(\C)SC: 50
C=C=COC(F)(F)F.CS → CS/C(C)=C/OC(F)(F)F: 47